Lowest calculated barriers found (electronic energies, gas phase; reactants and products apart; machine-learned potential)

From COC(=O)CC(=O)/C=C/[O-]
  CO/C([O-])=C\C(O)=C\C=O   activation energy 178 ± 2 kJ/mol, energy change -6 ± 2 kJ/mol  ([1,3] hydrogen shift)
  C=C(/C=C/[O-])OC(=O)OC   activation energy 203 ± 2 kJ/mol, energy change 108 ± 2 kJ/mol  ([1,3] shift of a group)
  [CH-]=C(CC(=O)OC)OC=O   activation energy 272 ± 2 kJ/mol, energy change 227 ± 2 kJ/mol  ([1,3] shift of a group)
  CO/C(=C\C=O)CC(=O)[O-]   activation energy 280 ± 2 kJ/mol, energy change 27 ± 2 kJ/mol  ([1,5] shift of a group)
  CO/C([O-])=C/C(=O)/C=C/O   activation energy 318 ± 2 kJ/mol, energy change 65 ± 2 kJ/mol  ([1,5] hydrogen shift)

From C=N/C=C\S.CC(N)[SiH3]
  C/N=C\[C@H](S)[SiH2][C@@H](C)N   activation energy 154 ± 3 kJ/mol, energy change -115 ± 3 kJ/mol  (addition)
  CC(N)[SiH2]N(C)/C=C\S   activation energy 209 ± 3 kJ/mol, energy change -156 ± 3 kJ/mol  (addition)

From C[C@H]1C(Cl)=COC[C@@H]1CCl
  C/C=C(\Cl)C=O.C=CCCl   activation energy 230 ± 3 kJ/mol, energy change 112 ± 3 kJ/mol  (retro-[4+2] cycloaddition)
  C=C1COC=C(Cl)C1C.Cl   activation energy 265 ± 3 kJ/mol, energy change 75 ± 3 kJ/mol  (loss of hydrogen chloride)
  C=C(CCl)C(C)/C(Cl)=C\O   activation energy 330 ± 3 kJ/mol, energy change 51 ± 3 kJ/mol
  C[C@H]1[C@H](Cl)[C@@H]2OC[C@]12CCl   activation energy 352 ± 9 kJ/mol, energy change 113 ± 3 kJ/mol
  CC1=C=COCC1CCl.Cl   activation energy 404 ± 3 kJ/mol, energy change 231 ± 3 kJ/mol  (loss of hydrogen chloride)

From N[C@H]1C[C@@](N)(S)C1=S
  N[C@H]1C[C@@]([NH3+])([S-])C1=S   activation energy 136 ± 2 kJ/mol, energy change 73 ± 2 kJ/mol  ([1,3] hydrogen shift)